Computed reactions and barriers (gas phase, no zero-point energy; products apart; from a machine-learned potential, ±0.6 kcal/mol)

reactant: CC1=C[NH:3]C(C)=C[CH:1]1[NH2:2]
product: Cc1c[n:3]c(C)c[cH:1]1.[NH3:2]
bonds: broken C1-N2, N3-H4; formed N2-H4
barrier: 43.2 kcal/mol
reaction energy: -13.4 kcal/mol

reactant: CC1=[CH:1]C([NH2:2])[C:3](C)=CN1
product: CC1=[NH+][CH-][C@@:3]2(C)[C@@H]([CH2:1]1)[NH:2]2
bonds: broken N2-H4; formed C1-H4, N2-C3
barrier: 68.3 kcal/mol
reaction energy: 45.0 kcal/mol

reactant: CC1=[CH:1]C(N)[C:2](C)=[CH:3][NH:4]1
product: CC1=[N:4][CH2:3][C@:2]2(C)[C@H](N)[C@H:1]12
bonds: broken N4-H5; formed C1-C2, C3-H5
barrier: 69.8 kcal/mol
reaction energy: 10.7 kcal/mol

reactant: CC1=C[CH:1]([NH2:2])[C:3](C)=CN1
product: C/C(=C/[CH:1]=[NH:2])N/C=[CH:3]/C
bonds: broken C1-C3, N2-H4; formed C3-H4
barrier: 81.0 kcal/mol
reaction energy: 18.9 kcal/mol

reactant: CC1=CC([NH2:1])[C:2](C)=[CH:3]N1
product: CC1=C[C@H]2[NH:1][C@@:2]2(C)[CH2:3]N1
bonds: broken N1-H4; formed N1-C2, C3-H4
barrier: 83.8 kcal/mol
reaction energy: 14.7 kcal/mol

reactant: C[C:1]1=[CH:2]C(N)C([CH3:3])=[CH:4]N1
product: C[C@@:1]12N[C@@H:4]1C(=[CH2:3])[C@H](N)[CH2:2]2
bonds: broken C3-H5; formed C1-C4, C2-H5
barrier: 94.6 kcal/mol
reaction energy: 19.9 kcal/mol